Substitution at carbon, calculated barrier and reaction energy (electronic energies, gas phase; relative to the pair in contact; products in contact; closed-shell steps only; ±0.7 kcal/mol)

barrier, reaction energy in kcal/mol
- C=[N+]([O-])[O-].CO/C=C\C#N → CC[N+](=O)[O-].N#C/C=C\[O-]: 25, -31
- CS(=O)(=O)OO.[Cl-] → CCl.O=S([O-])OO: 42, 19
- C=[N+]([O-])[O-].OCCN=C=S → C=[N+]([O-])OCCN=C=S.[OH-]: 89, 47
- C=[N+]([O-])[O-].CO/C=C\C#N → C=[N+]([O-])OC.N#C/C=C\[O-]: 63, 0
- C=[N+]([O-])[O-].OCCN=C=S → C=[N+]([O-])OCCO.N#C[S-]: 30, -2
- C=[S+]C.N#N → C=S.C[N+]#N: 75, 47